Addition, calculated (gas phase, electronic energies; relative to separate molecules; closed-shell steps only; ±0.8 kcal/mol)

(barrier, reaction energy; kcal/mol)
- C=C/C=C\C=O.[CH2-][S+](C)C → C=CC(/C=C/[O-])C[S+](C)C: 14, -9
- COC(S)=C=O.S=C=CS → COC(S)C(=O)C(=S)C=S: 23, -36
- CC#CC1CP1.CC1(Br)C=C1F → CC(=C=C1CP1)[C@@]1(F)C[C@@]1(C)Br: 24, -45
- ClC1=NSCC1.O=C1[C@@H](Br)[C@H]1F → O[C@]1(N2SCC=C2Cl)[C@H](F)[C@@H]1Br: 28, -18
- B/C=C(/C)C=C.O=C1OCC1=S → B/C=C(/C)CCSC1=COC1=O: 30, -11
- ClC1=NSCC1.O=C1[C@@H](Br)[C@H]1F → FC1=C(O[C@@]2(Cl)CCSN2)[C@H]1Br: 33, 7
- C=NCN(C)S.FOC1=CCC1 → CN(S)CNCC1(OF)C=CC1: 42, -21
- CC1CC=C1F.C[SiH2]/C=N/P → C/[SiH]=C\N(P)[C@@H]1C[C@@H](C)[C@H]1F: 43, -4
- C=C1CON1C.NC1=NCC1=O → CN1OC[C@@]1(C)[C@@]1(N)N=CC1=O: 44, -16
- C/C(S)=C1\CN1.CN(O)P(C)O → C[C@@H](S)[C@]1(ON(C)P(C)O)CN1: 49, -29